Isomers, calculated energies in kcal/mol (electronic energies, gas phase; best shapes found)

ON=C(CCl)CCl  0.0
[O-][NH+]=C(CCl)CCl  10.9 ± 0.5
O=NCC(Cl)CCl  16.2 ± 0.5
O=NC(CCl)CCl  17.9 ± 0.5
[O-]/[N+](=C/CCl)CCl  19.8 ± 0.5

CSC/C(N=O)=C(/N)O  0.0
CSCC(N=O)C(N)=O  1.5 ± 0.7
N[C@@]1(O)CSC[C@H]1N=O  5.3 ± 0.7
CSCC(N=O)C(=N)O  15.1 ± 0.7

C[C@@H]1CN[C@@H](C#N)O1  0.0
CC(O)C/N=C/C#N  5.5 ± 0.6
CC(O)C/N=C\C#N  5.7 ± 0.6
C/C=C/NC(O)C#N  7.5 ± 0.6
C=CCNC(O)C#N  14.6 ± 0.6
CC(=O)CNC=C=N  23.3 ± 0.6

CB1CO1  0.0
C[BH2-]C#[O+]  8.8 ± 0.3
CC1BO1  10.4 ± 0.3
CBC=O  25.2 ± 0.3
C=[BH-]C=[OH+]  44.9 ± 0.3
C/B=C/O  50.7 ± 0.3

CC(=O)N/C(CS)=N/O  0.0
CC(=O)N/C(CS)=N\O  3.2 ± 0.6
C/C(O)=N/C(CS)=N\O  8.5 ± 0.6
CC(=O)NC(CS)N=O  17.4 ± 0.6
C[C@@]1(O)N[C@@H](N=O)CS1  26.3 ± 0.6
C/C(O)=N\C(CS)N=O  29.5 ± 0.6

CC[C@@H](C)[C@@H](CC)N=N  0.0
CCC[C@H](C)[C@H](C)N=N  2.2 ± 0.6
CC[C@@H]1[C@H](C)[C@H](C)N1N  6.7 ± 0.6

CBc1ccc(F)cc1  0.0
B[C@]12C=C[C@](F)(C=C1)C2  61.0 ± 0.7
CB1[C@@H]2C=CC(F)=C[C@@H]12  69.3 ± 0.7

N#CCC1C[SiH2]ON1  0.0
N#CC/C(C[SiH3])=N/O  25.7 ± 0.6
O=NC1CC=N[SiH2]C1  28.7 ± 0.6
N#CCC(C[SiH3])N=O  45.3 ± 0.6
N#CC(CC[SiH3])N=O  50.5 ± 0.6
C=C=NO/N=C\C[SiH3]  96.6 ± 0.6

CC1CC(CF)=CSN1  0.0
C=C1C[C@@H](C)NS[C@@H]1F  3.9 ± 0.6
C=C(C)C(F)S/N=C/C  14.1 ± 0.6
C=C(C)C(F)S/N=C\C  14.2 ± 0.6
C=CNSC(F)C(=C)C  19.5 ± 0.6
C=C1[CH-][C@@H](C)[NH2+]S[C@@H]1F  72.9 ± 0.6

NCBCc1ccc(F)cc1  0.0
N[C@@H]1BCC2=CCC(F)=C[C@H]21  15.4 ± 0.8
FC1=CCC2(C=C1)CBCN2  20.8 ± 0.8